Calculated barriers (gas phase, no zero-point energy; closed-shell steps only)

{
 "reactant": "CC1(NN)C=CN=C1C=O",
 "reactions_kcal_mol": [
  {
   "product": "CC1(C=O)N=CC=C1NN",
   "barrier": 32.8,
   "error": 0.8,
   "type": "[1,5] shift of a group"
  },
  {
   "product": "CC1=CC=NC1(C=O)NN",
   "barrier": 33.0,
   "error": 0.7,
   "type": "[1,5] shift of a group"
  },
  {
   "product": "CC1C=NC(C=O)=C1NN",
   "barrier": 33.2,
   "error": 0.7,
   "type": "[1,5] shift of a group"
  },
  {
   "product": "CC1=C(C=O)N=CC1NN",
   "barrier": 40.4,
   "error": 0.7,
   "type": "[1,5] shift of a group"
  },
  {
   "product": "C[C@]12C=CN=C1[C@H](O)NN2",
   "barrier": 42.4,
   "error": 0.7
  },
  {
   "product": "C[C@]12C[C@H](N=C1C=O)NN2",
   "barrier": 49.5,
   "error": 2.1
  }
 ]
}

{
 "reactant": "C=C(C)C[C@H](C)[C@H](C)F",
 "reactions_kcal_mol": [
  {
   "product": "C=C(C)C.C=CC(C)F",
   "barrier": 60.0,
   "error": 0.6
  },
  {
   "product": "C=C(C)C/C(C)=C\\C.F",
   "barrier": 60.5,
   "error": 0.6,
   "type": "loss of hydrogen fluoride"
  },
  {
   "product": "C[C@H](F)[C@@]1(C)CC1(C)C",
   "barrier": 79.6,
   "error": 2.1
  },
  {
   "product": "C[C@@H]1C[C@H](C)[C@](C)(F)C1",
   "barrier": 103.3,
   "error": 0.8
  }
 ]
}

{
 "reactant": "C#CC1(C)C/C1=C(/C)OCO",
 "reactions_kcal_mol": [
  {
   "product": "C#C[C@]1(C)C[C@H]1C(C)=O.C=O",
   "barrier": 31.5,
   "error": 0.4,
   "type": "loss of formaldehyde"
  },
  {
   "product": "C#CC1(C)CC1=C=C.OCO",
   "barrier": 85.5,
   "error": 0.4
  }
 ]
}